Isomers by computed energy, kcal/mol (gas phase, electronic energies; best shapes found)

| isomer | energy |
|---|---|
| C/C=C/C(=O)F | 0.0 |
| C=C/C=C(\O)F | 23.5 ± 0.4 |
| CC=C=C(O)F | 43.9 ± 0.4 |

---

| isomer | energy |
|---|---|
| O=C1CNC(C2=CCC2)=N1 | 0.0 |
| C=CC(=C)/C(N=C=O)=N/C | 6.0 ± 0.7 |
| C/N=C(\N=C=O)C1=CCC1 | 9.6 ± 0.7 |
| CN/C(N=C=O)=C1\C=CC1 | 20.6 ± 0.7 |
| C=N/C(=N\C=O)C1=CCC1 | 29.3 ± 0.7 |
| C=NC1(C2=CCC2)N=C1O | 59.7 ± 0.7 |

---

| isomer | energy |
|---|---|
| C#CCC(/C=C(\C)N)CF | 0.0 |
| C=C=CC(C)(N)/C=C/CF | 5.0 ± 0.7 |
| C=C=CC(C)(N)/C=C\CF | 7.7 ± 0.7 |

---

| isomer | energy |
|---|---|
| N#CC(=C/O)/C(=C/C=O)CF | 0.0 |
| N#CC(=C/O)/C(=C\C=O)CF | 0.8 ± 0.8 |
| N#C/C(=C/O)C1(CF)C=CO1 | 18.4 ± 0.8 |
| OC=C=C=NC1C=C(CF)O1 | 61.6 ± 0.8 |

---

| isomer | energy |
|---|---|
| CC1CPCCN1 | 0.0 |
| CC(C)=NCCP | 15.4 ± 0.5 |
| C=C(C)NCCP | 18.4 ± 0.5 |

---

| isomer | energy |
|---|---|
| C/C(C=S)=C(/C)CCCN | 0.0 |
| C=C(CCCN)C1(C)CS1 | 3.1 ± 0.7 |
| C=C(CS)C(=C)CCCN | 7.2 ± 0.7 |
| C[C@]12C[C@@]1(CCCN)CS2 | 12.0 ± 0.7 |

---

| isomer | energy |
|---|---|
| CC/C(C)=C(/C)S[SiH2]C#N | 0.0 |
| CC[C@]1(C)S[C@]1(C)[SiH2]C#N | 10.4 ± 0.7 |
| C=C([SiH2]C#N)C(C)(S)CC | 16.6 ± 0.7 |
| C=C(CC)C(C)(S)[SiH2]C#N | 18.7 ± 0.7 |
| C/C=C(/C)C(C)(S)[SiH2]C#N | 20.3 ± 0.7 |

---

| isomer | energy |
|---|---|
| N=C1COC1=S | 0.0 |
| N=C=C1OCS1 | 30.3 ± 0.4 |
| C=[S+]C([O-])=C=N | 38.0 ± 2.1 |
| C=[O+]C([S-])=C=N | 48.2 ± 2.1 |

---

| isomer | energy |
|---|---|
| C/C=C(/C)SC | 0.0 |
| C=C(CC)SC | 0.3 ± 0.4 |
| CC/C=C\SC | 2.7 ± 0.4 |
| [CH2-]/[S+]=C(\C)CC | 33.3 ± 0.4 |

---

| isomer | energy |
|---|---|
| CC1=CC(O)(N(C)O)C=C1 | 0.0 |
| C=C(C)/C=C(\C=O)N(C)O | 6.1 ± 0.7 |
| CC1=C[C@]2(N(C)O)O[C@@H]2C1 | 9.0 ± 0.7 |